Calculated barriers (electronic energies, gas phase; relative to separate molecules; closed-shell steps only; from a machine-learned potential)

C1COC(=[CH2:1])[NH:2]C1 → C1COC([CH3:1])=[N:2]C1 ([1,3] hydrogen shift): broken N2–H3; formed C1–H3; barrier 52.0 ± 0.5 kcal/mol

C1NC(=[CH2:1])[O:4][CH2:3][CH2:2]1 → C(NC([CH3:1])=[O:4])[CH:2]=[CH2:3] (rearrangement): broken C2–H5, C3–O4; formed C1–H5; barrier 64.4 ± 0.5 kcal/mol

C=[C:1]1[NH:2]CCC[O:3]1 → C=[C:1]=[N:2]CCC[OH:3] (rearrangement): broken C1–O3, N2–H4; formed O3–H4; barrier 72.8 ± 0.5 kcal/mol

C=C1OC[CH2:3][CH2:2][NH:1]1 → C=C(OC[CH:3]=[CH2:2])[NH2:1] (rearrangement): broken N1–C2, C3–H4; formed N1–H4; barrier 77.5 ± 0.5 kcal/mol

C=C1NC[CH2:1][CH2:2][O:3]1 → C=C(NC[CH:1]=[CH2:2])[OH:3] (rearrangement): broken C1–H4, C2–O3; formed O3–H4; barrier 77.7 ± 0.5 kcal/mol

CC[CH:1]([NH2:2])[CH2:3]C(C=O)=[O:4] → CC[CH:1]=[NH:2].O=CC(=[CH2:3])[OH:4] (fragmentation): broken C1–C3, N2–H5; formed O4–H5; barrier 38.7 ± 0.6 kcal/mol

CCC(C[C:2](C=O)=[O:3])[NH2:1] → CC[C@H]1C[C@@:2](C=O)([OH:3])[NH:1]1 (rearrangement): broken N1–H4; formed N1–C2, O3–H4; barrier 48.8 ± 0.6 kcal/mol

CCC(C[C:2](=O)[CH:3]=O)[NH2:1] → CCC(C[CH:2]=O)[NH:1][CH:3]=O (rearrangement): broken N1–H4, C2–C3; formed N1–C3, C2–H4; barrier 71.0 ± 0.6 kcal/mol

C[CH2:1][CH:2](CC(=O)C=O)[NH2:3] → C/[CH:1]=[CH:2]/CC(=O)C=O.[NH3:3] (loss of ammonia): broken C1–H4, C2–N3; formed N3–H4; barrier 75.9 ± 0.6 kcal/mol

CCC(N)[CH2:1]C(C=O)=[O:2] → CCC(N)/[CH:1]=C(/C=O)[OH:2] ([1,3] hydrogen shift): broken C1–H3; formed O2–H3; barrier 76.2 ± 0.6 kcal/mol

C[CH2:1][CH:2](CC(=O)C=O)[NH2:3] → C[CH3:1].O=CC(=O)C[CH:2]=[NH:3] (loss of ethane): broken C1–C2, N3–H4; formed C1–H4; barrier 103.8 ± 0.6 kcal/mol

CC[C@H:1]1[CH2:2][C@:3]1(O)CN → CC/[C:1]([CH3:2])=[C:3](\O)CN (rearrangement): broken C1–H4, C2–C3; formed C2–H4; barrier 67.6 ± 0.6 kcal/mol

CC[C@H]1[CH2:1][C@@:2]1(CN)[OH:3] → CCC([CH3:1])[C:2](CN)=[O:3] (rearrangement): broken C1–C2, O3–H4; formed C1–H4; barrier 68.7 ± 0.6 kcal/mol

CC[C@H]1[CH2:1][C@:2]1(O)[CH2:3]N → CCC([CH3:1])/[C:2](O)=[CH:3]/N (rearrangement): broken C1–C2, C3–H4; formed C1–H4; barrier 71.2 ± 2.1 kcal/mol

CC[C@H:1]1C[C@@:2]1(CN)[OH:3] → CC[CH2:1]C[C:2](CN)=[O:3] (rearrangement): broken C1–C2, O3–H4; formed C1–H4; barrier 71.5 ± 0.6 kcal/mol

C[CH2:1][C@@H:2]1[C@@](O)(CN)[CH2:3]1 → C/[CH:1]=[CH:2]\C(O)(CN)[CH3:3] (rearrangement): broken C1–H4, C2–C3; formed C3–H4; barrier 79.9 ± 0.6 kcal/mol

CC[C@H]1C[C@:1]1([OH:2])[CH2:3]N → CCC1C/[C:1]1=[CH:3]/N.[OH2:2] (loss of water): broken C1–O2, C3–H4; formed O2–H4; barrier 84.3 ± 0.6 kcal/mol

C/[CH:1]=C\[S:2][C:3](C)(SN)[OH:4] → C[C:3](SN)=[O:4].C[CH2:1]C=[S:2] (fragmentation): broken S2–C3, O4–H5; formed C1–H5; barrier 35.0 ± 0.6 kcal/mol

C/C=C\S[C:1](C)([OH:2])[S:3]N → C/C=C\S[C:1](C)=[O:2].N[SH:3] (fragmentation): broken C1–S3, O2–H4; formed S3–H4; barrier 48.2 ± 0.6 kcal/mol

CC(=O)O[P:1](O)(O)=[O:2].C[S+](C)[CH2-:3] → CC(=O)O[P:1](O)(O)([OH:2])[CH-:3][S+](C)C (addition): broken C3–H4; formed P1–C3, O2–H4; barrier 40.3 ± 0.9 kcal/mol

C/C(C(P)=[NH:1])=C1/[CH2:2][NH:3]1 → CC1=C(P)[NH:1][CH2:2]C1=[NH:3] ([1,5] shift of a group): broken C2–N3; formed N1–C2; barrier 27.4 ± 0.6 kcal/mol

C/C(C(P)=[NH:1])=C1\N[CH2:2]1 → C/C(C1=[CH:2]N1)=C(\P)[NH2:1] ([1,5] hydrogen shift): broken C2–H3; formed N1–H3; barrier 48.4 ± 0.6 kcal/mol

C/C(=C1/CN1)[C:1](=[NH:2])[PH2:3] → C/C(=C1/CN1)[C:1]#[N:2].[PH3:3] (fragmentation): broken C1–P3, N2–H4; formed P3–H4; barrier 58.4 ± 0.6 kcal/mol

C/C(C(=[NH:1])[PH2:2])=C1/CN1 → C/C(C([NH2:1])=[PH:2])=C1/CN1 ([1,3] hydrogen shift): broken P2–H3; formed N1–H3; barrier 69.5 ± 0.6 kcal/mol

C/C(C(P)=[NH:1])=C1/C[NH:2]1 → C/C(C1=[N:2]C1)=C(/P)[NH2:1] ([1,5] hydrogen shift): broken N2–H3; formed N1–H3; barrier 73.6 ± 0.6 kcal/mol